Isomers, calculated energies in eV (gas phase, no zero-point energy; best shapes found; ±0.03 eV)

| isomer | energy |
|---|---|
| CC(=O)CC1(Cl)CCC(=O)S1 | 0.00 |
| CC(=O)C[C@@]1(Cl)SC(=O)[C@H]1C | 0.49 |
| CC(=O)C[C@](S)(Cl)[C@@H]1CC1=O | 2.21 |
| C[C@]1(O)C[C@](S)(Cl)C2=C(C2)O1 | 3.42 |

| isomer | energy |
|---|---|
| N=C1CC(N)N1 | 0.00 |
| NC=C=NCN | 1.08 |
| N=C[C]NCN | 1.78 |
| NCNC1=CN1 | 2.77 |

| isomer | energy |
|---|---|
| BNC1(C)NCC(=O)O1 | 0.00 |
| BN/C(C)=N\CC(=O)O | 0.16 |
| B/N=C(\C)NCC(=O)O | 0.22 |
| BNC(=C)NCC(=O)O | 0.47 |
| BNC(=C)OC(=O)CN | 0.95 |

| isomer | energy |
|---|---|
| CC(=O)OCN[SiH2]C(N)C=O | 0.00 |
| CC(=O)OCNC(=O)C(N)[SiH3] | 0.07 |
| C=C(O)OCNC(=O)C(N)[SiH3] | 1.29 |

| isomer | energy |
|---|---|
| CC1[BH-]=C(F)S[B-]12C[O+]=C2C=[SH+] | 0.00 |
| CC1=[BH-]C2(F)COC(C=[SH+])=[BH-][S+]12 | 0.44 |
| CC12BC1(F)[S+]2[BH-]1CO/C1=C\S | 2.13 |
| CC12BC1(F)[S+]2[BH-]1COC1C=S | 2.29 |

| isomer | energy |
|---|---|
| C=CC#C/C=N\N | 0.00 |
| C=CC#C/C=N/N | 0.14 |
| CC=C=C=CN=N | 0.65 |
| CC=C=C=C=NN | 0.87 |